[1,3] hydrogen shift, calculated (gas phase, electronic energies; closed-shell steps only; ±2 kJ/mol)

(barrier, reaction energy; kJ/mol)
- C=C1NC=C1N(C)N → CC1=NC=C1N(C)N: 294, +71
- C[C@@H]1NCN[C@H](S)O1 → C[C@@H]1NC[NH2+][C@H]([S-])O1: 155, +84
- BOCC(C)CC → [BH3-]/[O+]=C/C(C)CC: 226, +158
- N/C=N/[C@@H](N)[C@@H](N)CS → N=CN[C@@H](N)[C@@H](N)CS: 213, -6
- N[C@@H]1C[C@@H](PF)C(=O)O1 → NC1CC(PF)=C(O)O1: 283, +77
- NC1=C(/N=C\Cl)CCNN1S → NC1=C(/N=C\Cl)CC[NH2+]N1[S-]: 120, +64
- C/C=N/[Si](C)(CF)CCCO → C=CN[Si](C)(CF)CCCO: 281, -3
- C=C(O)N(SC)SC=O → CSN(SC=O)C(C)=O: 204, -94
- C=C(Br)C(=O)CC → C=C(Br)/C(O)=C/C: 307, +37
- C=C(NC)[C@@]1(O)NS[Si@H]1C → C/N=C(/C)[C@@]1(O)NS[Si@H]1C: 276, +11
- CO[C@@](N)(S)[C@H](C)S → CO[C@@]([NH3+])([S-])[C@H](C)S: 131, +67
- C=C=C(N)CO → C=CC(=N)CO: 217, -81
- COC1=NC(=O)CC1 → COC1=NC(O)=CC1: 321, +72